Calculated reactions (gas phase, no zero-point energy; products apart; from a machine-learned potential)

reactant: C[C@H]([C@](C)(O)[CH:2]=[CH2:1])[PH2:3]
product: C[C@@H]1[C@](C)(O)[C@H:2]([CH3:1])[PH:3]1
bonds: broken P3–H4; formed C1–H4, C2–P3
barrier: 49.5 ± 2.1 kcal/mol
reaction energy: -9.7 ± 0.6 kcal/mol

reactant: C[C@@:2](O)(C=[CH2:1])[C@H:3](P)[CH3:4]
product: C/[C:2](O)=C\[CH3:1].P[CH:3]=[CH2:4]
bonds: broken C2–C3, C4–H5; formed C1–H5
barrier: 58.5 ± 0.6 kcal/mol
reaction energy: +20.4 ± 0.6 kcal/mol

reactant: C=C[C@@:1]([C@@H](C)P)([CH3:2])[OH:3]
product: C=C[C:1](C(C)P)=[CH2:2].[OH2:3]
bonds: broken C1–O3, C2–H4; formed O3–H4
barrier: 68.8 ± 0.6 kcal/mol
reaction energy: +11.5 ± 0.6 kcal/mol

reactant: C=C[C@@](C)(O)[C@@H:1]([CH3:2])[PH2:3]
product: C=CC(C)(O)[CH:1]=[CH2:2].[PH3:3]
bonds: broken C1–P3, C2–H4; formed P3–H4
barrier: 69.1 ± 0.6 kcal/mol
reaction energy: +25.9 ± 0.6 kcal/mol

reactant: C[C@@H](P)[C@@](C)([CH:2]=[CH2:1])[OH:3]
product: C[C@@H](P)[C@@]1(C)[C@H:2]([CH3:1])[O:3]1
bonds: broken O3–H4; formed C1–H4, C2–O3
barrier: 71.0 ± 0.6 kcal/mol
reaction energy: +6.7 ± 0.6 kcal/mol

reactant: C=[CH:1][C@:2](C)([C@@H](C)P)[OH:3]
product: C=[C:1]=[C:2](C)C(C)P.[OH2:3]
bonds: broken C1–H4, C2–O3; formed O3–H4
barrier: 77.5 ± 0.6 kcal/mol
reaction energy: +22.9 ± 0.6 kcal/mol